Loss of methane: 15 computed examples (gas phase, no zero-point energy; products apart; closed-shell steps only)

barrier, reaction energy in kcal/mol
C=C(C)/C(Cl)=C(/C)O>>C.C=C=C(Cl)C(C)=O  77.0 ± 0.6  26.5 ± 0.6
COCc1cc(P(C)C)on1>>C.C=Pc1cc(COC)no1  78.1 ± 2.1  27.0 ± 0.8
CC1CCCC(Cl)=N1>>C.ClC1=CCCC=N1  79.7 ± 0.6  25.4 ± 0.6
CC/C(=C\CO)CCl>>C.C=C(/C=C/O)CCl  81.5 ± 0.6  13.4 ± 0.6
C[C@H]1C(F)=NC[C@H]1C>>C.CC1C=NC(F)=C1  82.6 ± 0.6  23.6 ± 0.6
CC(=O)Nc1cc(-c2ccc(C(F)(F)F)cc2)on1>>C.O=C=Nc1cc(-c2ccc(C(F)(F)F)cc2)on1  86.8 ± 1.3  18.4 ± 1.3
C=C/C=C(\Cl)C(C)(O)CO>>C.C=C/C=C(\Cl)C(=O)CO  88.2 ± 0.7  9.5 ± 0.7
COCC1CCC=C1SN>>C.NSC1=CCCC1C=O  89.0 ± 2.1  -0.9 ± 0.7
COCc1cc(-c2ccc(C#N)cc2)on1>>C.N#Cc1ccc(-c2cc(C=O)no2)cc1  89.4 ± 2.3  -0.5 ± 1.1
C[C@@H](CCNN)O[C@H](C)N>>C.CC(CCNN)OC=N  89.8 ± 2.1  6.4 ± 0.7
COCc1cc(-c2ccc(N)cc2)on1>>C.Nc1ccc(-c2cc(C=O)no2)cc1  90.8 ± 2.3  -1.5 ± 1.1
C/C(O)=C(\NO)[SiH2]N>>C.N[SiH2]C(=C=O)NO  91.9 ± 0.6  19.3 ± 0.6
C=C(C=O)C1=CNC1C>>C.C=C(C=O)C1=CN=C1  93.4 ± 0.6  49.9 ± 0.6
CC(C)(N)NBr>>C.CC(=N)NBr  95.3 ± 0.5  12.1 ± 0.4
CO[C@H](N)[C@@H]([SiH3])S>>C.NC(=O)C([SiH3])S  99.3 ± 0.5  -17.8 ± 0.5